Computed reactions and their energies (gas phase, no zero-point energy; reactants and products apart; closed-shell steps only; machine-learned potential, ±0.7 kcal/mol)

product, reaction energy (kcal/mol)

Reactions of CC[B-]1(C)C=[O+]C2=CSC21F
CCB1[C@H](C)OC2=CS[C@]12F	-18.9
CCB1C(F)=C(C=S)OC1C	-48.1
CCB(C)S/C=C1/OC=C1F	-26.8

* * *

Reactions of C=C1SC1CBr.c1ccoc1
BrC[C@H]1S[C@@]12C[C@H]1C=C[C@@H]2O1	-18.2
BrCC1=C(CC2C=COC2)S1	14.4
C=C1S[C@H]1[C@@H](Br)[C@H]1C=CCO1	-6.2
C=C1S[C@]1(CBr)[C@H]1C=CCO1	-5.5

* * *

Reactions of Nc1[nH]ncc1O.O=C/C(Cl)=N/O
N[C@]1([C@@H](O)/C(Cl)=N/O)NN=CC1=O	-8.9
NC1NN=CC1=O.O=N/C(Cl)=C/O	27.4
N[C@H]1NN=C[C@]1(O)[C@@](Cl)(C=O)N=O	20.6

* * *

Reactions of NCC(N)(CN)C(=O)O
C=N.NCC(N)=C(O)O	46.1
NCC1(CN)NC1(O)O	32.6
N=C(CN)CN.O.[C-]#[O+]	32.3
NCC(N)CN.O=C=O	-2.2
CN.N=C(CN)C(=O)O	23.2

* * *

Reactions of C=C[C@](O)(C(N)=O)[C@@H](C)O
C=C/C(O)=C(\N)O.CC=O	37.2
C=C[C@](O)(C(=N)O)[C@@H](C)O	17.7
C=C[C@@]1(O)[C@@H](C)O[C@]1(N)O	23.6
C=C/C(C(N)=O)=C(\C)O.O	0.5
C[C@@H](O)[C@]1(O)CCNC1=O	-12.4
C=C[C@@H](O)[C@@H](C)O.N=C=O	20.1

* * *

Reactions of C1CCPOC1.NN1C=CCC1
NN1CCC(P2CCCCO2)C1	-23.5